[R]CC(=O)OC with phosphine: computed barriers for 8 substituents R (electronic energies, gas phase; reactants and products apart; closed-shell steps only; lowest routes found; from a machine-learned potential)

R = 4-fluorophenyl: COC(=O)Cc1ccc(F)cc1.P → CO.O=C(P)Cc1ccc(F)cc1

barrier, reaction energy (kcal/mol)
R = 4-fluorophenyl, 60.9 ± 0.9, 14.6 ± 0.9
R = H, 61.2 ± 0.5, 15.5 ± 0.4
R = benzyl, 61.2 ± 0.9, 15.2 ± 0.9
R = fluoro, 62.7 ± 0.5, 13.3 ± 0.5
R = phenoxy, 63.3 ± 0.9, 13.2 ± 0.9
R = acetoxy, 64.5 ± 0.8, 15.2 ± 0.7
R = cyclobutyl, 64.7 ± 0.7, 15.4 ± 0.7
R = dihydroxyboryl, 66.3 ± 0.6, 15.9 ± 0.6